Easiest reactions found, calculated (electronic energies, gas phase; relative to the pair in contact; products in contact; closed-shell steps only; machine-learned potential)

**C=[N+]([O-])[O-].Nc1ccc(C2CO2)cc1**
* C=C([O-])c1ccc(N)cc1.C[N+](=O)[O-], barrier 58.5 ± 2.3 kcal/mol, ΔE -24.5 ± 1.0 kcal/mol